Substituent effects on [R]CC(=O)F with acetaldehyde enolate (hydrogen transfer between molecules), calculated (gas phase, no zero-point energy; relative to the pair in contact; products in contact; lowest routes found; ±0.7 kcal/mol)

R = oxiranyl: C=C[O-].O=C(F)CC1CO1 → CC=O.[O-]/C(F)=C\C1CO1

barrier, reaction energy (kcal/mol)
vinyl: 6.8, -16.1
isopropenyl: 10.4, -12.8
oxiranyl: 13.0, -7.9
acetoxy: 13.8, -7.3
H: 14.7, -2.5